Computed reactions and their energies (gas phase, electronic energies; products apart; from a machine-learned potential, ±0.6 kcal/mol)

# C#CNC(Br)C(C)=O
- C/C([O-])=C/[NH+]=C=CBr: energy change 16.7 kcal/mol  ([1,4] shift of a group)
- Br.C#C/N=C\C(C)=O: energy change 21.2 kcal/mol  (loss of hydrogen bromide)
- Br.C#C/N=C/C(C)=O: energy change 17.7 kcal/mol  (loss of hydrogen bromide)
- CC1(Br)C=[NH+][C-]=CO1: energy change 28.8 kcal/mol
- C#C/N=C\C(C)(O)Br: energy change 8.6 kcal/mol
- C#CN1[C@H](Br)[C@@]1(C)O: energy change 26.5 kcal/mol
- C/C(=C\Br)OC=C=N: energy change 13.0 kcal/mol  ([3,3] sigmatropic shift)
- O=C1CC[C]NC1Br: energy change 1.9 kcal/mol
- C#C/N=C\Br.C[C]O: energy change 77.0 kcal/mol
- C#CN/C(Br)=C(\C)O: energy change 11.2 kcal/mol  ([1,3] hydrogen shift)
- C#C/N=C\Br.CC=O: energy change 26.1 kcal/mol  (loss of acetaldehyde)


# C/C=C/C(O)=N\CCC
- CC/C=N\C(O)=C/CC: energy change 10.4 kcal/mol  ([1,5] hydrogen shift)
- C=C.C=NC(O)/C=C/C: energy change 43.7 kcal/mol  (loss of ethylene)
- C/C=C/C(=N)O.C=CC: energy change 16.9 kcal/mol  (loss of propene)
- C=CC.CCCN=C=O: energy change 7.4 kcal/mol  (loss of propene)
- C=C/C=C(\O)NCCC: energy change 9.7 kcal/mol  ([1,5] hydrogen shift)
- CC1CCCN=C(O)C1: energy change -16.9 kcal/mol


# CSN(C)C#COC(C)C
- C=S.CN=C=COC(C)C: energy change 1.9 kcal/mol
- C=CC.CSN(C)C=C=O: energy change -6.1 kcal/mol  (loss of propene)
- CC(=C=[N+](C)[S-])OC(C)C: energy change -13.0 kcal/mol  ([1,4] shift of a group)


# CC(C=S)OCO
- C[C@H]1OCO[C@@H]1S: energy change -9.8 kcal/mol
- C/C=C/S.O=CO: energy change -9.6 kcal/mol  (loss of formic acid)
- C[C@H]1CS[C@H](O)O1: energy change -22.0 kcal/mol
- C=O.CC(O)C=S: energy change 14.2 kcal/mol  (loss of formaldehyde)
- C/C(=C\S)OCO: energy change -1.7 kcal/mol  ([1,3] hydrogen shift)
- CC1CSOCO1: energy change -3.3 kcal/mol
- C=CC=S.OCO: energy change 12.8 kcal/mol